Computed reactions and their energies (electronic energies, gas phase; relative to separate molecules; from a machine-learned potential, ±0.03 eV)

product, reaction energy (eV)

Reactions of CC(=O)CC1CO1.NN
C[C@](O)(C[C@H]1CO1)NN	-0.62  (addition)
CC(=O)CC(O)CNN	-1.51